Isomers by computed energy, kcal/mol (electronic energies, gas phase; best shapes found)

| isomer | energy |
|---|---|
| [BH3-][NH+]=C=NCc1ccc(F)cc1 | 0.0 |
| [BH3-]N[C]/[NH+]=C\c1ccc(F)cc1 | 27.1 ± 0.9 |
| [BH3-][NH+](C#N)C1C=C(F)C=CC1=C | 28.2 ± 0.8 |

---

| isomer | energy |
|---|---|
| CC[C@]1(N)N[C@H](C)[C@@H]1C | 0.0 |
| C=CC(N)(CC)NCC | 4.0 ± 0.6 |
| CCN1[C@H](C)[C@]1(N)CC | 9.6 ± 0.6 |

---

| isomer | energy |
|---|---|
| C=C(CO)/N=C/C | 0.0 |
| CC1CC(CO)=N1 | 2.9 ± 0.5 |
| CC1C/C(=C\O)N1 | 10.0 ± 0.5 |

---

| isomer | energy |
|---|---|
| C=N[C@]1(N)NC[C@@H]1Cl | 0.0 |
| CN(N)C1=NCC1Cl | 15.6 ± 0.6 |
| CN1N=C1NCCCl | 30.4 ± 0.6 |
| CN1N[C@]12NC[C@@H]2Cl | 32.4 ± 0.6 |
| CN([NH-])C1=[NH+]CC1Cl | 39.6 ± 0.6 |
| C[N-]NC1=[NH+]CC1Cl | 44.3 ± 0.6 |

---

| isomer | energy |
|---|---|
| C=C(N)C1=CCC1=C=C(C)F | 0.0 |
| CC(F)=C=CCCC1=CC1=N | 25.3 ± 0.8 |
| C[C@]1(F)C#CCCC2=C[C@@]21N | 27.7 ± 0.8 |
| CC(F)=C=C1CCC12C=C2N | 29.9 ± 0.8 |

---

| isomer | energy |
|---|---|
| CSSC1=CCCC/C1=N/O | 0.0 |
| CSSC1=CCCCC1N=O | 13.7 ± 0.8 |
| CSS[C@]12C=CCC[C@H]1N2O | 22.5 ± 0.8 |
| CS/[S+]=C1/C=CCCC1N[O-] | 31.8 ± 2.1 |